C=NCCN with 6 partners: lowest computed barriers found (gas phase, electronic energies; reactants and products apart; from a machine-learned potential, ±0.02 eV)

barrier and reaction energy in eV
hydrazoic acid → [N-]=[N+]=NCNCCN   0.19   -0.66
formic acid → NCCNCOC=O   0.45   -0.70
phosphaethene → CPC/N=C\CN   0.73   -1.20
ammonia → NCCNCN   1.88   -0.48
silane → C=NCCN[SiH3].[H][H]   1.89   -0.28
ethanol → CCOCNCCN   1.95   -0.52